Addition, calculated barrier and reaction energy (electronic energies, gas phase; relative to separate molecules; closed-shell steps only)

(barrier, reaction energy; kcal/mol)
- Br.COC1=CC(=O)C=CC1=O → COC1(Br)CC(=O)C=CC1=O: 24.3 ± 0.8, -10.7 ± 0.8
- COC(N)C=N.O=CC1(F)NS1 → CO[C@@H](C=N)N[C@@H](O)[C@]1(F)NS1: 28.8 ± 0.8, -14.1 ± 0.8
- CN.N#CC1=CC(=O)C=CC1=O → CN[C@@H]1C(=O)C=CC(=O)[C@H]1C#N: 30.9 ± 0.8, -14.5 ± 0.8
- C/C(O)=C\N=O.C=C(Cl)C(=O)O → CC(=O)[C@@H](N=O)[C@@](C)(Cl)C(=O)O: 32.3 ± 0.9, -23.7 ± 0.8
- CSC1=CC(=O)C=CC1=O.S → CSC1=CC(O)(S)C=CC1=O: 33.3 ± 2.1, -0.6 ± 0.8
- O=C1C=CC(=O)C(c2ccccc2)=C1.O=[O+][O-] → O=C1C=C(OOO)C(=O)C(c2ccccc2)=C1: 35.6 ± 2.2, -46.2 ± 0.7
- O=C1C=CC(=O)C(C(F)(F)F)=C1.O=CO → O=COC1CC(=O)C(C(F)(F)F)=CC1=O: 37.8 ± 1.1, -8.3 ± 1.1
- O=C1C=CC(=O)C(C(F)(F)F)=C1.O=CO → O=COC1(C(F)(F)F)CC(=O)C=CC1=O: 39.7 ± 1.1, -7.7 ± 1.1
- Br.CN(C)C1=CC(=O)C=CC1=O → CN(C)C1=CC(=O)C(Br)CC1=O: 39.7 ± 0.9, -15.6 ± 0.8
- C#CCC1=CC(=O)C=CC1=O.Cl → C#CCC1(Cl)CC(=O)C=CC1=O: 42.1 ± 0.8, -12.4 ± 0.8
- C[Si](C)(C)C1=CC(=O)C=CC1=O.F → C[Si](C)(C)[C@@H]1C(=O)C=CC(=O)[C@H]1F: 50.5 ± 0.9, -4.6 ± 0.9
- N#CCC1=CC(=O)C=CC1=O.S → N#CCC1=CC(=O)CC(S)C1=O: 53.1 ± 0.8, -14.7 ± 0.9
- Brc1ccncn1.C=CCSCO → C=CCSCOC1CC(Br)=NC=N1: 59.5 ± 0.9, 9.2 ± 0.9
- O=C1C=CC(=O)C(CO)=C1.[SiH4] → O=C1C=CC(O[SiH3])=C(CO)C1: 60.3 ± 0.9, -36.6 ± 0.8
- O=C1C=CC(=O)C(c2cccs2)=C1.[SiH4] → O=C1CC=C(O[SiH3])C=C1c1cccs1: 62.9 ± 1.0, -39.7 ± 1.0